Isomers by computed energy, kcal/mol (gas phase, no zero-point energy; best shapes found; ±0.6 kcal/mol)

Cl[Si@H]1CCC[C@@H]2CCC[C@H]21 < C[C@@H]1[C@@H]2CC[C@H]1[Si@@H](Cl)CC2 < C=C[Si@H](Cl)[C@@H]1CCC[C@H]1C
0.0, 1.1, 20.1

CC1CC/C1=N\C#N < CC1CC=C1NC#N < CC1CC=C1N=C=N < N=C=N[C@]12CC[C@H]1C2 < C[C@H]1[C@@H]2C[C@]12N=C=N
0.0, 8.8, 11.8, 21.0, 33.9